Lowest calculated barriers found (gas phase, electronic energies; products apart; from a machine-learned potential, ±0.6 kcal/mol)

N=CC/C(F)=C(/N)O

| product | barrier (kcal/mol) | reaction energy (kcal/mol) |
|---|---|---|
| NC(=O)[C@]1(F)C[C@@H]1N | 11.4 | -13.3 |
| N/C=C\C(F)C(N)=O | 41.2 | -25.2 |
| N=CC/C(F)=C(/[NH3+])[O-] | 42.9 | 24.6 |
| N/C=C\C(F)=C(\N)O | 69.9 | -0.4 |

C/N=C(\C)C(O)C[SiH3]

| product | barrier (kcal/mol) | reaction energy (kcal/mol) |
|---|---|---|
| CN[C@]1(C)O[C@@H]1C[SiH3] | 39.5 | 15.8 |
| C[C@H]1[C@@H](O)C[SiH2]N1C | 53.5 | -24.7 |
| CN/C(C)=C(/O)C[SiH3] | 68.8 | 7.6 |
| C/N=C(C)/C=C/[SiH3].O | 69.5 | 14.3 |
| C=N/C(C)=C\C[SiH3].O | 94.4 | 16.7 |